Calculated relative energies of isomers, kJ/mol (gas phase, no zero-point energy; best shapes found; from a machine-learned potential)

C=CC(N(C)C)N(N)C=O  0
CN(C)/C=C/CO/C=N/N  59 ± 3
C=[C-]C(N(N)C=O)[NH+](C)C  253 ± 3
C=C[C-](N(C)C)N([NH3+])C=O  262 ± 3

---

C/C=C(/C)C=O  0
C=CC(=C)CO  60 ± 1
C/C=C1\CC1O  140 ± 1
C=C1[C@@H](C)[C@@H]1O  144 ± 1
CC1C=C1CO  197 ± 1

---

COCC(=O)SN  0
COCC(=S)ON  164 ± 2
NOC1(S)COC1  220 ± 2

---

CC1=CC=CC1Br  0
CC1=CC/C1=C\Br  109 ± 2
C[C@@]12C=C[C@@H]1[C@@H]2Br  201 ± 2

---

C=N/C(F)=C1/C=CCO1  0
FC1=NCC2C=C1OC2  142 ± 3
FC1=C2CC(C=N1)CO2  152 ± 3
FC1=C2OC[C@@H]3CN1[C@H]23  234 ± 3

---

CCC(=O)C(=N)N  0
C/C=C(\[O-])C(N)=[NH2+]  92 ± 2
CCC1(O)NC1=N  170 ± 2

---

CC(C)/N=C(\F)CO  0
CC(C)N/C(F)=C/O  53 ± 2
CC(C)NC1(F)CO1  77 ± 2

---

C=[NH+]/N=C(/N)[O-]  0
NC(=O)N1CN1  43 ± 2
C=[NH+]/N=C(\N)[O-]  59 ± 2
N=C(O)N1CN1  104 ± 2
N=C([O-])[NH+]1CN1  143 ± 2

---

C/C=C(\O)C1=CCCC=C1C  0
C/C=C(\O)C1=C(C)C=CCC1  1 ± 2
C/C=C(\O)C1=C(C)CCC=C1  1 ± 2
C/C=C(\O)C1=C(C)C[C@@H]2C[C@H]12  43 ± 2

---

C=CC(=O)C(C)C=O  0
C=C(C=O)/C(O)=C/C  16 ± 1
C=C1C(=O)[C@@H](C)[C@H]1O  51 ± 1
C=C=C(O)C(C)C=O  102 ± 1